C#CF with 8 partners: lowest computed barriers found (electronic energies, gas phase; relative to separate molecules; closed-shell steps only)

| partner | products | barrier (kcal/mol) | reaction energy (kcal/mol) |
|---|---|---|---|
| formaldehyde oxide | FC1=CCOO1 | 0.5 ± 0.4 | -91.7 ± 0.4 |
| 1,3-butadiene | FC1=CCC=CC1 | 22.6 ± 0.5 | -78.9 ± 0.5 |
| furan | FC1=C[C@@H]2C=C[C@H]1O2 | 23.4 ± 0.6 | -26.1 ± 0.6 |
| aniline | [CH-]=C(F)[NH2+]c1ccccc1 | 23.7 ± 0.7 | 17.4 ± 0.7 |
| pyrrole | FC1=C[C@@H]2C=C[C@H]1N2 | 25.2 ± 0.6 | -19.4 ± 0.6 |
| phenol | O[C@]12C=C[C@H](C=C1)C=C2F | 36.3 ± 0.8 | -16.7 ± 0.7 |
| hydrogen fluoride | C=C(F)F | 44.0 ± 0.3 | -46.5 ± 0.3 |
| methyl vinyl ether | COC(C)C#CF | 61.4 ± 0.5 | -23.4 ± 0.5 |